Calculated relative energies of isomers, kJ/mol (gas phase, electronic energies; best shapes found; ±1.5 kJ/mol)

| isomer | energy |
|---|---|
| C/C=C/C#CCC(C)=O | 0 |
| CCC=C=C=CC(C)=O | 29 |
| CC(=O)CC#CC1CC1 | 41 |
| C=C(O)C=C=C=CCC | 71 |
| CCC1=C=C1/C=C(/C)O | 136 |